Ring closure (ring of 4): 6 computed examples (gas phase, electronic energies)

(barrier, reaction energy; kJ/mol)
C=C(O)/C(=C/N)OC>>COC1=C(O)CC1N  164 ± 2  56 ± 2
C=NC1=C(CC(C)=O)CCC1>>CC(=O)CC12CCCC1=NC2  200 ± 3  77 ± 3
C=CC(Cl)=C=C=C=O>>O=C=C=C1CC=C1Cl  127 ± 3  -9 ± 2
C=C(C)/C(C)=C(\CF)C(C)N>>CC1=C(C)[C@](CF)([C@@H](C)N)C1  162 ± 3  0 ± 3
C=C1CCC(C)C1=C=O>>CC1CCC2=C1C(=O)C2  151 ± 2  43 ± 2
C=C=c1c(N)nn(Cl)c1=C=S>>C=C1C(=S)C2=C1C(N)=NN2Cl  133 ± 4  -31 ± 3